Calculated reactions, lowest barriers found (electronic energies, gas phase; reactants and products apart; closed-shell steps only; machine-learned potential)

O=NCC(=O)Cl.S=C(Cl)N1CS1

| product | barrier (kJ/mol) | reaction energy (kJ/mol) |
|---|---|---|
| O=C(Cl)/C=N\OC(S)(Cl)N1CS1 | 146 ± 4 | -84 ± 4 |

* * *

COC(=N)/C(N)=C/C1NS1

| product | barrier (kJ/mol) | reaction energy (kJ/mol) |
|---|---|---|
| COC(=N)C(=N)/C=C/SN | 211 ± 3 | -23 ± 3 |
| CO.N#C/C(N)=C/C1NS1 | 289 ± 3 | 61 ± 3 |

* * *

C=C(Br)/C(=C/C=N)NN

| product | barrier (kJ/mol) | reaction energy (kJ/mol) |
|---|---|---|
| C=C(Br)C(/C=C\N)=N\N | 32 ± 3 | -28 ± 3 |

* * *

CCC1=CC(C=N)C1

| product | barrier (kJ/mol) | reaction energy (kJ/mol) |
|---|---|---|
| C=C(/C=C\C=N)CC | 135 ± 2 | -35 ± 2 |
| CCC1=C[C@@H]2[C@H](N)[C@H]12 | 226 ± 2 | 93 ± 2 |
| CCC1=C[C@@H]2CN[C@H]12 | 311 ± 3 | 69 ± 2 |
| CC=C=CC(C)C=N | 433 ± 2 | 21 ± 2 |

* * *

N#C/C=C1\CNC(F)ON1

| product | barrier (kJ/mol) | reaction energy (kJ/mol) |
|---|---|---|
| F.N#C/C=C1\CN=CON1 | 169 ± 3 | 43 ± 3 |
| N#CCC1=NOC(F)NC1 | 236 ± 3 | -34 ± 3 |
| N#C/C=C(\C/N=C\F)NO | 239 ± 3 | 26 ± 3 |
| N=C=CC1=CNC(F)ON1 | 255 ± 3 | 92 ± 3 |
| N=C=C[C@@]12CN1[C@@H](F)ON2 | 300 ± 3 | 144 ± 3 |

* * *

C#CC(=C=C)CCl

| product | barrier (kJ/mol) | reaction energy (kJ/mol) |
|---|---|---|
| C#CC(=C)C#C.Cl | 219 ± 2 | 74 ± 2 |
| C#CC(=C)C(=C)Cl | 219 ± 2 | -67 ± 2 |
| C=C=C1C(=C)C1Cl | 339 ± 9 | 56 ± 2 |